Computed reactions and their energies (gas phase, electronic energies; relative to the pair in contact; products in contact; machine-learned potential)

CC(=O)[c:1]1cc[c:2](C)cc1.O=[N+:3]=[O:4]>>CC(=O)[C@:1]12C=C[C@:2](C)(C=C1)[O:4][N+:3]2=O
formed C1–N3, C2–O4
ΔE +5.6 ± 0.9 kcal/mol

CC(=O)c1c[cH:1]c(C)c[cH:2]1.O=[N+:3]=[O:4]>>CC(=O)C1=C[C@H:1]2C(C)=C[C@@H:2]1[O:4][N+:3]2=O
formed C1–N3, C2–O4
ΔE 0.0 ± 0.9 kcal/mol

---

C=C[O-:2].CC(C)(C)[CH2:1]C=O>>C=C[OH:2].CC(C)(C)/[CH:1]=C/[O-]
broken C1–H3; formed H3–O2
ΔE +7.0 ± 0.4 kcal/mol

---

CC(=O)OC(=O)[CH3:1].[N-]=[N+]=[N-:2]>>CC(=O)OC([O-])=[CH2:1].[N-]=[N+]=[NH:2]
broken C1–H3; formed H3–N2
ΔE +17.0 ± 0.7 kcal/mol

---

CC(=[O:1])[SH:2].[NH4+:3]>>CC([OH:1])=[S:2].[NH4+:3]
broken S2–H4, N3–H5; formed O1–H5, H4–N3
ΔE +9.8 ± 0.4 kcal/mol

C[C:1](=O)[SH:2].[NH4+:3]>>C[C:1](=O)[NH3+:3].[SH2:2]
broken C1–S2, N3–H4; formed C1–N3, S2–H4
ΔE +18.4 ± 0.4 kcal/mol